Calculated reaction path (gas phase, electronic energies; from a machine-learned potential, ±4 kJ/mol)

FC(F)(F)OCC(Br)C(F)(F)F → C=C(Br)C(F)(F)F.OC(F)(F)F

15
reactant, positions in Å
C 0.622 0.226 -0.237
C -0.071 -0.758 0.691
Br 0.729 -0.719 2.445
O 0.477 1.558 0.257
C -0.478 2.288 -0.338
F -1.673 1.680 -0.312
F -0.576 3.435 0.297
F -0.207 2.531 -1.622
C -0.005 -2.164 0.121
F -0.589 -3.054 0.911
F -0.642 -2.188 -1.059
F 1.250 -2.557 -0.096
H 1.688 0.024 -0.272
H 0.206 0.142 -1.239
H -1.119 -0.503 0.818

15
transition state, 291 kJ/mol above the reactant
C 1.161 0.122 -0.212
C 0.648 -0.784 0.728
Br 1.553 -0.986 2.385
O -0.173 1.495 0.348
C -1.084 1.953 -0.502
F -1.822 0.962 -1.041
F -1.936 2.793 0.083
F -0.503 2.596 -1.522
C -0.050 -2.027 0.248
F -0.960 -2.447 1.119
F -0.667 -1.785 -0.913
F 0.804 -3.034 0.044
H 1.981 0.778 0.033
H 0.855 0.050 -1.247
H -0.194 0.255 0.815

15
product, 43 kJ/mol relative to the reactant
C 1.289 -0.058 -1.212
C 0.936 -0.979 -0.328
Br 1.469 -0.900 1.480
O -0.769 1.687 2.125
C -1.246 2.018 0.920
F -1.838 0.987 0.307
F -2.128 2.987 1.063
F -0.283 2.449 0.089
C 0.079 -2.171 -0.656
F -1.053 -2.165 0.046
F -0.242 -2.181 -1.948
F 0.713 -3.313 -0.385
H 1.898 0.785 -0.930
H 0.953 -0.144 -2.234
H -0.165 0.938 2.029

Changing bonds at start, saddle and product (Å; atoms numbered as listed): C1–O4 1.43, 1.99, 4.29; C2–H15 1.09, 1.34, 3.23; O4–H15 2.67, 1.33, 0.97